Calculated reactions, lowest barriers found (gas phase, electronic energies; reactants and products apart; closed-shell steps only)

From CC/C=C(\C(C)C)C(C)NC
* CCC[C@@]1(C(C)C)CN[C@@H]1C, Ea = 418 ± 3 kJ/mol   ΔE 6 ± 3 kJ/mol

* * *

From CC(C)(O)CCC=S
* C[C@@]1(O)CC[C@H](S)C1, Ea = 251 ± 2 kJ/mol   ΔE -61 ± 2 kJ/mol
* CC(C)(O)C/C=C/S, Ea = 252 ± 2 kJ/mol   ΔE 2 ± 2 kJ/mol
* CC1(C)CCCSO1, Ea = 270 ± 2 kJ/mol   ΔE -12 ± 2 kJ/mol
* C=C(C)CCC=S.O, Ea = 289 ± 2 kJ/mol   ΔE 64 ± 2 kJ/mol
* C.CC(=O)CCC=S, Ea = 364 ± 2 kJ/mol   ΔE 26 ± 2 kJ/mol
* CC(C)=O.CCC=S, Ea = 371 ± 2 kJ/mol   ΔE 40 ± 2 kJ/mol
* CCC(C)(C)OC=S, Ea = 372 ± 3 kJ/mol   ΔE -11 ± 2 kJ/mol

* * *

From C=CC(F)F.NC1CN1SO
* C[C@@H](N[C@@H]1CN1SO)C(F)F, Ea = 263 ± 3 kJ/mol   ΔE -77 ± 3 kJ/mol

* * *

From CC(=O)SC(O)(S)Br
* CC(O)=S.O=C(S)Br, Ea = 55 ± 2 kJ/mol   ΔE 12 ± 2 kJ/mol
* Br.CC(=O)SC(O)=S, Ea = 99 ± 2 kJ/mol   ΔE 3 ± 2 kJ/mol
* CC(O)=S.OC(=S)Br, Ea = 103 ± 2 kJ/mol   ΔE 49 ± 2 kJ/mol
* Br.CC(=O)SC(=O)S, Ea = 119 ± 2 kJ/mol   ΔE 4 ± 2 kJ/mol

* * *

From C=C(C)/N=C\N(C)N
* C/N=C/N=C(/C)CN, Ea = 237 ± 9 kJ/mol   ΔE -99 ± 2 kJ/mol
* CC/C(C)=N\C=N\N, Ea = 252 ± 2 kJ/mol   ΔE -51 ± 2 kJ/mol

* * *

From C=C=C(O)C(C)(C)CCS
* C=CC1(O)SCCC1(C)C, Ea = 168 ± 9 kJ/mol   ΔE -134 ± 3 kJ/mol
* C=CC(=O)C(C)(C)CCS, Ea = 193 ± 3 kJ/mol   ΔE -105 ± 3 kJ/mol
* C=C[C@@]1(O)[C@@H](S)CC1(C)C, Ea = 195 ± 9 kJ/mol   ΔE -48 ± 3 kJ/mol
* C=C[C@@]1(O)C[C@@]1(C)CCS, Ea = 222 ± 3 kJ/mol   ΔE -22 ± 3 kJ/mol
* C=C1SCCC(C)(C)C1O, Ea = 255 ± 9 kJ/mol   ΔE -144 ± 3 kJ/mol
* C=C=C(O)C(C)(C)C=C.S, Ea = 312 ± 3 kJ/mol   ΔE 87 ± 3 kJ/mol
* C=C=C=O.CC(C)CCS, Ea = 395 ± 3 kJ/mol   ΔE 85 ± 3 kJ/mol

* * *

From CC/C(C)=C(/C)CCO
* C=C(C)C(C)CC.C=O, Ea = 188 ± 2 kJ/mol   ΔE 81 ± 2 kJ/mol
* CC[C@@H](C)[C@@]1(C)CCO1, Ea = 290 ± 2 kJ/mol   ΔE 24 ± 2 kJ/mol
* C=C/C(C)=C(/C)CC.O, Ea = 293 ± 2 kJ/mol   ΔE 37 ± 2 kJ/mol
* C=O.CCC(C)=C(C)C, Ea = 381 ± 2 kJ/mol   ΔE 80 ± 2 kJ/mol

* * *

From CC/C=C(\Cl)C(C)(F)CO
* C=O.CCC/C(Cl)=C(/C)F, Ea = 208 ± 3 kJ/mol   ΔE 92 ± 3 kJ/mol
* C=C(CO)/C(Cl)=C/CC.F, Ea = 238 ± 3 kJ/mol   ΔE 63 ± 3 kJ/mol
* CC/C=C(Cl)/C(C)=C/O.F, Ea = 261 ± 3 kJ/mol   ΔE 39 ± 3 kJ/mol
* CC[C@@H]1OC[C@@](C)(F)[C@H]1Cl, Ea = 293 ± 3 kJ/mol   ΔE -39 ± 3 kJ/mol
* CC[C@@H]1OC[C@](C)(F)[C@H]1Cl, Ea = 310 ± 3 kJ/mol   ΔE -38 ± 3 kJ/mol
* C=O.CC/C=C(\Cl)C(C)F, Ea = 415 ± 3 kJ/mol   ΔE 92 ± 3 kJ/mol